Computed reactions and their energies (gas phase, no zero-point energy; relative to separate molecules; products apart, ions in contact; closed-shell steps only; from a machine-learned potential)

**C=C=C(C)CO.N#COC1OP1**

| product | reaction energy (kcal/mol) | kind |
|---|---|---|
| C=C(CO)C(=C)/N=C/OC1OP1 | -36.0 ± 0.8 | addition |
| C=C=C(C)COC(=N)OC1OP1 | -27.9 ± 0.8 | addition |


**C=CC(S)C=S.C=N[C]C1=CC1**

| product | reaction energy (kcal/mol) | kind |
|---|---|---|
| C=C[C@@H](S)[C@H]1CN=C(C2=CC2)S1 | -77.2 ± 0.8 | [3+2] cycloaddition |
| S=C[C@@H](S)[C@H]1CCN=C1C1=CC1 | -73.4 ± 0.8 | [3+2] cycloaddition |


**C#CO[C@@H]1C[C@@]1(C)CC**

| product | reaction energy (kcal/mol) | kind |
|---|---|---|
| CC/C(C)=C/CC=C=O | -46.7 ± 0.4 |  |
| C=CC(C)(C=C=O)CC | -44.5 ± 0.4 |  |
| C=C=O.CCC1(C)C=C1 | 8.1 ± 0.4 | loss of ketene |
| CC[C@]1(C)C[C@H]1C=C=O | -41.7 ± 0.4 | [1,3] shift of a group |
| C#CO/C(C)=C(\C)CC | -9.5 ± 0.4 |  |


**CCCC(C)=C=C(O)CCl**

| product | reaction energy (kcal/mol) | kind |
|---|---|---|
| CCC/C(C)=C/C(=O)CCl | -23.9 ± 0.7 | [1,3] hydrogen shift |
| C=CC.CC#CC(O)CCl | 26.1 ± 0.7 | loss of propene |
| CC/C=C(\C)C#CCCl.O | 14.1 ± 0.7 | loss of water |
| C=C(C#CCCl)CCC.O | 15.4 ± 0.7 | loss of water |
| C.CCCC#CC(=O)CCl | 11.8 ± 0.7 | loss of methane |
| CC#CC(=O)CCl.CCC | 14.2 ± 0.7 |  |


**CN(CO)CC=N**

| product | reaction energy (kcal/mol) | kind |
|---|---|---|
| C=O.CNCC=N | 19.1 ± 0.5 | loss of formaldehyde |
| CN1COC(N)C1 | -9.9 ± 0.5 |  |
| C=CN.C=NCO | 18.0 ± 0.5 |  |
| CN1CC(=N)C1.O | 16.2 ± 0.5 | loss of water |
| C[NH+](CO)C[C-]=N | 64.3 ± 0.5 | [1,3] hydrogen shift |


**CC1=C(C=O)CCC1C**

| product | reaction energy (kcal/mol) | kind |
|---|---|---|
| C=C1/C(=C\O)CCC1C | 12.2 ± 0.4 | [1,5] hydrogen shift |
| C=C1[C@@H](C)CC[C@@H]1C=O | 7.4 ± 0.4 |  |


**CC1=C(N)C(C)(O)N1**

| product | reaction energy (kcal/mol) | kind |
|---|---|---|
| CC(=N)/C(N)=C(/C)O | -23.4 ± 0.6 | ring opening |
| CC(=O)/C(N)=C(/C)N | -29.3 ± 0.6 |  |
| C=C1[NH2+]C(C)(O)[C-]1N | 41.7 ± 0.6 | [1,3] hydrogen shift |


**COCC(C#[O+])CO**

| product | reaction energy (kcal/mol) | kind |
|---|---|---|
| C[O+](CO)CC=C=O | 13.4 ± 0.3 | [1,3] shift of a group |
| C=[O+]C.O=C=CCO | 33.5 ± 0.3 | dissociation |


**N=C=C1C(=O)NC1F**

| product | reaction energy (kcal/mol) | kind |
|---|---|---|
| N=C(F)C1=CNC1=O | 1.1 ± 0.6 | [1,3] shift of a group |
| F.N#CC1=CNC1=O | 5.8 ± 0.6 | loss of hydrogen fluoride |
| F.N=C=C1C=NC1=O | 26.8 ± 0.6 | loss of hydrogen fluoride |
| N=C=C=C=O.N=CF | 21.2 ± 0.6 | retro-[2+2] cycloaddition |
| N=C=C1C(O)=NC1F | 17.4 ± 0.6 | [1,3] hydrogen shift |
| N=C=CC(F)N=C=O | -6.4 ± 0.6 |  |
| N=CC(=C=O)C(=N)F | -10.3 ± 0.6 |  |
| N=CC1=C(F)NC1=O | 8.5 ± 0.6 | [1,3] hydrogen shift |


**C=CSC(=N)O.FC1=NOCS1**

| product | reaction energy (kcal/mol) | kind |
|---|---|---|
| C=CSC(=N)OC1(F)NOCS1 | -8.0 ± 0.8 | addition |
| C=CSC(=O)NN1OCSC1F | -1.4 ± 0.8 | addition |


**C=C(S)[C@@]1(F)C[C@@]1(C)P**

| product | reaction energy (kcal/mol) | kind |
|---|---|---|
| C[C@@]12C[C@]1(F)[C@@H](S)CP2 | -15.1 ± 0.6 |  |
| CC1(P)CCC(S)=C1F | -25.6 ± 0.6 | [1,3] shift of a group |
| C=C(P)C/C(F)=C(/C)S | -8.7 ± 0.6 |  |
| CC(=S)[C@@]1(F)C[C@@]1(C)P | -3.9 ± 0.6 | [1,3] hydrogen shift |
| C=C(S)C1=CC1(C)P.F | 32.6 ± 0.6 | loss of hydrogen fluoride |


**CC(C)(C)NCBS**

| product | reaction energy (kcal/mol) | kind |
|---|---|---|
| CNC(C)(C)CBS | 0.5 ± 0.6 |  |
| C=C(C)C.NCBS | 20.9 ± 0.6 |  |
| C.CC(C)=NCBS | 13.7 ± 0.6 | loss of methane |